Reactions found by calculation (electronic energies, gas phase; reactants and products apart; closed-shell steps only; ±2 kJ/mol)

C[BH2:4].O=[S:1](CC1CC1)(=[O:2])[Cl:3]>>C[BH:4][O:2][S:1](=O)CC1CC1.[ClH:3]
broken S1–Cl3, B4–H5; formed O2–B4, Cl3–H5
activation energy 93 kJ/mol, reaction energy -171 kJ/mol

C[BH2:3].O=S(=O)(Cl)C[CH:1]1C[CH2:2]1>>C[BH:3][CH:1](CS(=O)(=O)Cl)C[CH3:2]
broken C1–C2, B3–H4; formed C1–B3, C2–H4
activation energy 151 kJ/mol, reaction energy -169 kJ/mol

C[C:1](CS(=O)(=O)Cl)=[O:2].F[B:3](F)[F:4]>>C[C:1](CS(=O)(=O)Cl)([O:2][B:3](F)F)[F:4]
broken B3–F4; formed C1–F4, O2–B3
activation energy 267 kJ/mol, reaction energy -7 kJ/mol

CC[S:1](=O)(=O)[Cl:2].[OH2:3]>>CC[S:1](=O)(=O)[OH:3].[ClH:2]
broken S1–Cl2, O3–H4; formed S1–O3, Cl2–H4
activation energy 174 kJ/mol, reaction energy -21 kJ/mol

CC[S:1](=O)(Cl)=[O:2].[OH2:3]>>CC[S:1](=O)(Cl)([OH:2])[OH:3]
broken O3–H4; formed S1–O3, O2–H4
activation energy 179 kJ/mol, reaction energy +139 kJ/mol

CC[S:1](=O)(=O)[Cl:2].[NH3:3]>>CC[S:1](=O)(=O)[NH2:3].[ClH:2]
broken S1–Cl2, N3–H4; formed S1–N3, Cl2–H4
activation energy 132 kJ/mol, reaction energy -18 kJ/mol

CC[S:1](=O)(Cl)=[O:2].[NH3:3]>>CC[S:1](=O)(Cl)([OH:2])[NH2:3]
broken N3–H4; formed S1–N3, O2–H4
activation energy 218 kJ/mol, reaction energy +175 kJ/mol

CC[S:1](=O)(=[O:2])[Cl:3].[NH3:4]>>CC[S:1](=O)([OH:2])=[NH:4].[ClH:3]
broken S1–Cl3, N4–H5, N4–H6; formed S1–N4, O2–H6, Cl3–H5
activation energy 234 kJ/mol, reaction energy +85 kJ/mol